Loss of acetic acid, calculated barrier (gas phase, electronic energies; closed-shell steps only; machine-learned potential, ±0.7 kcal/mol)

barrier in kcal/mol
CO/C=C(/O)OC(C)=O | CC(=O)O.COC=C=O | 22
CC(=O)OC(Cl)CC1CC1 | CC(=O)O.Cl/C=C/C1CC1 | 72
CC(=O)OC(Cl)CB(O)O | CC(=O)O.OB(O)/C=C/Cl | 52
C=C=C(OC(C)=O)C(C)N | C=C=C=C(C)N.CC(=O)O | 63
CC(=O)OC(Cl)CC1CC1 | CC(=O)O.Cl/C=C\C1CC1 | 57
CC(=O)OCC(Cl)Cc1ccccc1 | C=C(Cl)Cc1ccccc1.CC(=O)O | 57
CC(=O)OC(Cl)CB(O)O | CC(=O)O.OB(O)/C=C\Cl | 54
CC(=O)OC(Cl)CP(C)C | CC(=O)O.CP(C)/C=C/Cl | 51
CC(=O)OCC(Cl)[Si](C)(C)C | C=C(Cl)[Si](C)(C)C.CC(=O)O | 48
CC(=O)OC(Cl)CF | CC(=O)O.F/C=C/Cl | 61